Easiest computed reactions found for CC(=O)CCCl, by partner (gas phase, no zero-point energy; relative to separate molecules; products apart, ions in contact; closed-shell steps only; from a machine-learned potential, ±0.7 kcal/mol)

N,N-dimethylvinylamine: C=C(CCCl)OC(C)N(C)C, barrier 31.1 kcal/mol, ΔE -5.6 kcal/mol
nitrone: C=[N+]([O-])CC(C)(O)CCCl, barrier 27.7 kcal/mol, ΔE -11.9 kcal/mol
boron trifluoride: CC(=O)CC(Cl)B(F)F.F, barrier 68.7 kcal/mol, ΔE 34.2 kcal/mol
methanethiol: C[SH+]CCC(C)=O.[Cl-], barrier 36.9 kcal/mol, ΔE 19.5 kcal/mol
water: CC(O)(O)CCCl, barrier 34.9 kcal/mol, ΔE -9.0 kcal/mol
methylenetrimethylphosphorane: CC1(CCCl)CP(C)(C)(C)O1, barrier 5.0 kcal/mol, ΔE -25.4 kcal/mol